Isomers by computed energy, kcal/mol (gas phase, no zero-point energy; best shapes found; machine-learned potential, ±0.5 kcal/mol)

CC1=CCC(C)=C1C < C=C1CCC(C)=C1C < CC1=C(C)C(C)C=C1
0, 1, 3

CCC[C@@H](C)[C@@H](N)C=O < CCCC(CN)CC=O < CCCCCC(O)C=N < CCC[C@H]1C[C@@H](O)[C@@H]1N
0, 3, 7, 10

CC1(C)OCCS1 < CC1CSCCO1 < C=CSC(C)(C)O < C=C(C)SCCO < C=C(C)OCCS < C=COC(C)(C)S < CC(C)OCC=S
0, 1, 10, 14, 16, 17, 22

O/C=N/C1CCSC1 < NC1(C=O)CCSC1 < OC/N=C1\CCSC1 < O[C@H]1N[C@@]12CCSC2
0, 2, 10, 20

C1=NC=NC1 < [C-]#[N+]C(C)=N < [C-]#[N+]CC=N < N=CC1C=N1 < [C-]#[N+]C[C]N
0, 15, 22, 41, 50

CC1=C(C)OCNC1 < C=C1CNCC1(C)O < CC(=O)C1(C)CNC1 ≈ C=NC/C(C)=C(/C)O < C=C(O)C1(C)CN1C
0, 3, 10, 10, 23

C=C1COC(C)S1 < C=C(C)SCC=O < C[C@]12CO[C@H](C1)S2 < C=COCC(C)=S < C=CO/C=C(\C)S
0, 2, 9, 15, 19

CCC#CC(O)C#N < CC/C=C1/OC1C#N < CC=C=C1C(=N)C1O
0, 6, 41

CCC(Cl)(CC)/C(Br)=N/O < CCC(Br)(CC)/C(Cl)=N\O < CCC(Cl)(CC)/C(Br)=[NH+]/[O-]
0, 7, 12

O/C=C/C=[OH+] < [O+]#CCCO < OCC=C=[OH+] < OC#CC[OH2+]
0, 9, 49, 57